Calculated reactions, lowest barriers found (electronic energies, gas phase; reactants and products apart; machine-learned potential)

{"reactant": "CNC(O)/C=C(\\N)CNP", "reactions_kcal_mol": [{"product": "CN.N/C(=C\\C=O)CNP", "barrier": 35.5, "reaction_energy": 2.0, "error": 0.7, "type": "loss of methylamine"}, {"product": "C/N=C/C=C(\\N)CNP.O", "barrier": 48.2, "reaction_energy": 9.6, "error": 0.7, "type": "loss of water"}]}

---

{"reactant": "CC(C)(Br)C(F)CS", "reactions_kcal_mol": [{"product": "Br.C=C(C)C(F)CS", "barrier": 50.4, "reaction_energy": 21.9, "error": 0.6, "type": "loss of hydrogen bromide"}, {"product": "Br.CC(C)=C(F)CS", "barrier": 53.6, "reaction_energy": 20.4, "error": 0.6, "type": "loss of hydrogen bromide"}, {"product": "CC(C)(Br)/C=C/S.F", "barrier": 58.8, "reaction_energy": 12.7, "error": 0.6, "type": "loss of hydrogen fluoride"}, {"product": "CC(C)(Br)/C=C\\S.F", "barrier": 61.5, "reaction_energy": 14.4, "error": 0.6, "type": "loss of hydrogen fluoride"}, {"product": "C=C(F)C(C)(C)Br.S", "barrier": 78.5, "reaction_energy": 20.4, "error": 2.1, "type": "loss of hydrogen sulfide"}, {"product": "CC(C)(Br)CC(F)S", "barrier": 96.0, "reaction_energy": 0.2, "error": 0.6}]}

---

{"reactant": "CC(CO)SN.CO/N=C(/N)O", "reactions_kcal_mol": [{"product": "CON[C@@](N)(O)OC[C@@H](C)SN", "barrier": 37.2, "reaction_energy": -2.6, "error": 0.8, "type": "addition"}, {"product": "CON[C@@](N)(O)NS[C@H](C)CO", "barrier": 41.8, "reaction_energy": -3.5, "error": 0.8, "type": "addition"}]}

---

{"reactant": "COC1OCC=C=C1C", "reactions_kcal_mol": [{"product": "C=CC#CC.COC=O", "barrier": 26.8, "reaction_energy": -19.9, "error": 0.4, "type": "retro-[4+2] cycloaddition"}, {"product": "C#C/C(C)=C\\OC.C=O", "barrier": 30.8, "reaction_energy": 7.8, "error": 0.4, "type": "retro-[4+2] cycloaddition"}, {"product": "C=O.CC1=COCC=C1", "barrier": 47.0, "reaction_energy": -27.3, "error": 0.5, "type": "loss of formaldehyde"}]}

---

{"reactant": "CCC(=C=O)C1=CS1", "reactions_kcal_mol": [{"product": "CCC1=C(C=S)C1=O", "barrier": 7.1, "reaction_energy": -7.8, "error": 0.7}, {"product": "CC[C@@]12C(=O)[C@@H]1C2=S", "barrier": 33.2, "reaction_energy": -11.8, "error": 2.1}, {"product": "CCC1=[C-][O+]=CC1=S", "barrier": 47.9, "reaction_energy": 20.2, "error": 2.1, "type": "[1,5] shift of a group"}, {"product": "O=C1CC/C1=C1/CS1", "barrier": 51.9, "reaction_energy": -23.7, "error": 2.1}]}

---

{"reactant": "N[C@@H](CF)O[C@H](O)S", "reactions_kcal_mol": [{"product": "NC(CF)OC=O.S", "barrier": 36.2, "reaction_energy": -4.3, "error": 0.6, "type": "loss of hydrogen sulfide"}, {"product": "NC(O)CF.OC=S", "barrier": 37.9, "reaction_energy": 5.7, "error": 0.6}, {"product": "NC(CF)OC=S.O", "barrier": 41.9, "reaction_energy": 7.5, "error": 0.6, "type": "loss of water"}, {"product": "NC(O)CF.O=CS", "barrier": 45.4, "reaction_energy": 4.7, "error": 0.6}, {"product": "N=CCF.OC(O)S", "barrier": 51.8, "reaction_energy": 17.4, "error": 0.6}]}